Calculated reactions, lowest barriers found (gas phase, no zero-point energy; products apart; closed-shell steps only; from a machine-learned potential)

C/C(S)=C/NC(C)CS
1. C[C@@H](S)/C=N/[C@@H](C)CS; activation energy 37.4 ± 0.6 kcal/mol, reaction energy -0.2 ± 0.6 kcal/mol
2. C[C@@H]1CS[C@@H]([C@H](C)S)N1; activation energy 39.0 ± 0.6 kcal/mol, reaction energy -13.5 ± 0.7 kcal/mol
3. C=CCS.CC(S)C=N; activation energy 59.2 ± 0.6 kcal/mol, reaction energy 22.5 ± 0.6 kcal/mol
4. CC(=S)/C=N/C(C)CS.[H][H]; activation energy 61.7 ± 0.6 kcal/mol, reaction energy 27.5 ± 0.6 kcal/mol
5. CC(=S)C=N.CCCS; activation energy 67.1 ± 2.1 kcal/mol, reaction energy 15.6 ± 0.6 kcal/mol
B1CC1
1. BC=C; activation energy 35.6 ± 0.2 kcal/mol, reaction energy -12.4 ± 0.2 kcal/mol
2. B=CC; activation energy 42.9 ± 0.2 kcal/mol, reaction energy 5.3 ± 0.2 kcal/mol
C1=NCC2=NCSC12
1. C=NC1CN=CC1=S; activation energy 57.4 ± 0.6 kcal/mol, reaction energy 13.8 ± 0.6 kcal/mol
2. C1=NC=C2NCSC12; activation energy 84.4 ± 0.6 kcal/mol, reaction energy 7.4 ± 0.6 kcal/mol
C=C[S+]1[BH-](CC)C1C
1. C=C[BH-](CC)/[S+]=C\C; activation energy 34.6 ± 0.6 kcal/mol, reaction energy 13.9 ± 0.6 kcal/mol
2. C=CSBC(C)CC; activation energy 39.8 ± 0.6 kcal/mol, reaction energy -17.5 ± 0.6 kcal/mol
3. C=CBCC.CC=S; activation energy 40.9 ± 0.6 kcal/mol, reaction energy 23.9 ± 0.6 kcal/mol
4. CC[BH-]1[S+]=CCC1C; activation energy 46.6 ± 0.6 kcal/mol, reaction energy -7.7 ± 0.6 kcal/mol